Computed reactions and their energies (electronic energies, gas phase; reactants and products apart; closed-shell steps only)

NC#CCCBr.O=C1BOC1F

| product | reaction energy (kJ/mol) |
|---|---|
| N=C=C(CCBr)[C@@]1(O)BO[C@@H]1F | -131 ± 4 |
| N[C][C@@H](CCBr)[C@]1(F)OBC1=O | -56 ± 4 |

---

C=C(C)CC(=O)/C=C/SC

| product | reaction energy (kJ/mol) |
|---|---|
| C=C(C)CC(C=C=O)SC | 39 ± 3 |
| CSC1CC(=O)C=C(C)C1 | -92 ± 3 |

---

CC(C=[N+]=[N-])CCC(C)(C)C

| product | reaction energy (kJ/mol) |
|---|---|
| C[C@@H]1C=NN[C@H]1CC(C)(C)C | -66 ± 3 |
| C[C@@H]1C=NN[C@H](C(C)(C)C)C1 | -71 ± 3 |
| C[C@@H]1C=NN[C@@H](C(C)(C)C)C1 | -70 ± 3 |
| C/C(=C\N=N)CCC(C)(C)C | 1 ± 3 |
| C#[N+][NH-].C=CCCC(C)(C)C | 206 ± 3 |

---

C=C1NC1(C)C.NC1CCSS1

| product | reaction energy (kJ/mol) |
|---|---|
| C=C([C@@H]1C[C@@H](N)SS1)C(C)(C)N | -165 ± 4 |

---

C=C(C(=O)CN)C(C)C

| product | reaction energy (kJ/mol) |
|---|---|
| C/C(=C(/[O-])C=[NH2+])C(C)C | 76 ± 3 |
| C=N.CC(=C=O)C(C)C | 123 ± 3 |
| CC(C)[C@@H]1C[C@H](N)C1=O | 8 ± 3 |
| CC(C)C1(C)NCC1=O | 29 ± 3 |

---

C#C/N=C(\Cl)C(N)PC=N

| product | reaction energy (kJ/mol) |
|---|---|
| C#C/N=C1\N=CPC1N.Cl | -6 ± 3 |
| C=C=N[C@@]1(Cl)[C@H](N)P1C=N | -27 ± 3 |

---

N#CC1=C2OC(O1)C2=S

| product | reaction energy (kJ/mol) |
|---|---|
| N#C[C@@]12[C]O[C@@H](O1)C2=S | -64 ± 3 |
| N#CC(=O)C1=C([S-])C=[O+]1 | -136 ± 9 |

---

C=[N+]=[N-].COP(=O)(OC)OCS(C)=O

| product | reaction energy (kJ/mol) |
|---|---|
| N#N.[CH2-][O+](C)P(=O)(OC)OCS(C)=O | 133 ± 4 |
| COP(=O)(OC)OC[S+](C)C/N=N\[O-] | 85 ± 4 |

---

CCNC(C)(C)SCC

| product | reaction energy (kJ/mol) |
|---|---|
| CCN=C(C)C.CCS | 68 ± 3 |
| C=C(C)NCC.CCS | 79 ± 3 |
| CC[NH+](CC)C(C)(C)[S-] | 95 ± 3 |
| C=C.CCSC(C)(C)N | 85 ± 3 |

---

C#[N+][O-].COP(=O)(OC)OCC(C)=O

| product | reaction energy (kJ/mol) |
|---|---|
| COP(=O)(OC)OCC1(C)OC=NO1 | -149 ± 4 |

---

CNC(N(O)CBr)P(C)C

| product | reaction energy (kJ/mol) |
|---|---|
| CN/C(=N/CBr)P(C)C.O | -140 ± 3 |
| CN/C=N/CBr.CP(C)O | -175 ± 3 |
| CNC(/N=C/Br)P(C)C.O | -91 ± 3 |

---

C=C(C)C(C)SC#N

| product | reaction energy (kJ/mol) |
|---|---|
| C/C=C(/C)CN=C=S | -9 ± 2 |
| C=CC(=C)C.N=C=S | 65 ± 2 |
| C=C1CC(=N)SC1C | -32 ± 2 |